Easiest reactions found, calculated (electronic energies, gas phase; reactants and products apart; closed-shell steps only; machine-learned potential)

Reactions of C[C@H]([C@H](O)CCl)[C@@H](O)S

| product | barrier (kcal/mol) | reaction energy (kcal/mol) | kind |
|---|---|---|---|
| C[C@@H](C=S)[C@H](O)CCl.O | 41.7 ± 0.6 | 13.0 ± 0.6 | loss of water |
| C[C@@H](C=O)[C@H](O)CCl.S | 50.4 ± 0.6 | 12.5 ± 0.6 | loss of hydrogen sulfide |
| CCC(O)CCl.OC=S | 76.0 ± 0.6 | 11.4 ± 0.6 |  |

Reactions of CPC(C)S.F/C=C\Br

| product | barrier (kcal/mol) | reaction energy (kcal/mol) | kind |
|---|---|---|---|
| CP[C@@H](C)S[C@@H](F)CBr | 48.0 ± 0.7 | -26.2 ± 0.6 | addition |

Reactions of FC1(F)NO1.S=C(Br)N1CN1

| product | barrier (kcal/mol) | reaction energy (kcal/mol) | kind |
|---|---|---|---|
| [O-]C(F)(F)N[NH+]1CN1C(=S)Br | 32.1 ± 2.1 | -14.3 ± 0.8 |  |

Reactions of N/N=N/C(O)F.O=COC#CF

| product | barrier (kcal/mol) | reaction energy (kcal/mol) | kind |
|---|---|---|---|
| N=NN(/C(F)=C/OC=O)C(O)F | 14.1 ± 0.8 | -58.2 ± 0.8 | addition |
| N=NN(/C(=C/F)OC=O)C(O)F | 24.9 ± 0.9 | -58.3 ± 0.9 | addition |
| O=COC([NH2+][N-]/N=C/O)=C(F)F | 37.9 ± 0.9 | -9.6 ± 0.8 |  |
| N=NN([C@H](O)F)[C@@H](O)OC#CF | 47.8 ± 0.8 | 0.6 ± 0.8 | addition |

Reactions of CCSC1=NS1.FC(=S)N1C=C1

| product | barrier (kcal/mol) | reaction energy (kcal/mol) | kind |
|---|---|---|---|
| CCSC1=N[C@@H]2[C@H](S1)N2C(F)=S | 7.5 ± 0.9 | -103.5 ± 0.8 |  |

Reactions of O=C1CC(C(F)F)C(=O)O1

| product | barrier (kcal/mol) | reaction energy (kcal/mol) | kind |
|---|---|---|---|
| O=C=CC(C(=O)O)C(F)F | 61.3 ± 0.7 | 24.7 ± 0.7 |  |
| F.O=C1C/C(=C\F)C(=O)O1 | 66.2 ± 0.7 | 18.4 ± 0.7 | loss of hydrogen fluoride |
| O=C=C(CC(=O)O)C(F)F | 71.5 ± 0.7 | 24.5 ± 0.7 |  |
| O=C1CC(C(F)F)=C(O)O1 | 80.9 ± 0.7 | 19.4 ± 0.7 | [1,3] hydrogen shift |

Reactions of CCN(S)/C=C(/C)N

| product | barrier (kcal/mol) | reaction energy (kcal/mol) | kind |
|---|---|---|---|
| CC/N=C/C(C)=N.S | 25.8 ± 0.6 | 1.3 ± 0.6 | loss of hydrogen sulfide |
| CC/N=C\C(C)=N.S | 36.8 ± 0.6 | 8.9 ± 0.6 | loss of hydrogen sulfide |
| C=C.CC(N)/C=N/S | 57.2 ± 0.6 | 22.6 ± 0.6 | loss of ethylene |
| CCN(S)CC(C)=N | 74.2 ± 0.6 | 0.4 ± 0.6 |  |

Reactions of C=C1C=CNO1.N#C[S+]1[BH2-]C1

| product | barrier (kcal/mol) | reaction energy (kcal/mol) | kind |
|---|---|---|---|
| [BH2-]1C[S+]1C1=NC2C=C(C1)ON2 | 31.4 ± 0.8 | 18.4 ± 0.8 | [4+2] cycloaddition |

Reactions of COCC(=S)O[Si](O)(O)CN

| product | barrier (kcal/mol) | reaction energy (kcal/mol) | kind |
|---|---|---|---|
| COCC1([S-])[NH2+]C[Si](O)(O)O1 | 9.1 ± 0.8 | 2.6 ± 0.8 | ring closure (ring of 5) |
| C=C(S)O[Si](O)(O)CN.C=O | 52.3 ± 0.8 | 21.0 ± 0.8 | loss of formaldehyde |
| CO/C=C(/S)O[Si](O)(O)CN | 59.1 ± 0.8 | 7.0 ± 0.8 | [1,3] hydrogen shift |
| COCC(=[SH+])O[Si]([O-])(O)CN | 62.1 ± 0.8 | 39.1 ± 0.8 | [1,5] hydrogen shift |
| CO[Si](O)(CN)OC(=S)CO | 83.8 ± 0.8 | 0.6 ± 0.8 |  |

Reactions of CC(Br)=C=CS.OB1C=CCO1

| product | barrier (kcal/mol) | reaction energy (kcal/mol) | kind |
|---|---|---|---|
| C/C(Br)=C1/[C@@H](S)[C@@H]2B(O)OC[C@H]12 | 23.5 ± 0.9 | -31.9 ± 0.8 | [2+2] cycloaddition |
| C/C(Br)=C(/CS)C1C=COB1O | 30.1 ± 0.8 | -33.5 ± 0.8 | addition |
| C[C@@](Br)(/C=C\S)[C@H]1C=COB1O | 32.6 ± 0.9 | -33.5 ± 0.8 | addition |
| C[C@@](Br)(C#CS)[C@H]1CCOB1O | 38.4 ± 0.8 | -18.7 ± 0.8 | addition |
| CC(Br)(/C=C\S)OB1C=CCO1 | 52.6 ± 0.8 | -25.8 ± 0.8 | addition |
| CC(Br)/C(=C\S)OB1C=CCO1 | 58.1 ± 0.8 | -27.2 ± 0.8 | addition |

Reactions of O=CC1CC(=O)OC1=O

| product | barrier (kcal/mol) | reaction energy (kcal/mol) | kind |
|---|---|---|---|
| O=C1CC=CO1.O=C=O | 40.0 ± 0.4 | -4.3 ± 0.4 | loss of carbon dioxide |
| O=C=CC(C=O)C(=O)O | 61.4 ± 0.4 | 25.1 ± 0.4 |  |
| O=C1C/C(=C/O)C(=O)O1 | 63.0 ± 0.4 | -3.0 ± 0.4 | [1,3] hydrogen shift |
| O=CC1=C(O)OC(=O)C1 | 71.4 ± 0.4 | 6.7 ± 0.4 | [1,3] hydrogen shift |
| O=C=C(C=O)CC(=O)O | 72.1 ± 0.4 | 15.6 ± 0.4 |  |
| O=CC1C=C(O)OC1=O | 81.0 ± 0.4 | 22.1 ± 0.4 | [1,3] hydrogen shift |

Reactions of C=C(C)C1(O)CCNO1

| product | barrier (kcal/mol) | reaction energy (kcal/mol) | kind |
|---|---|---|---|
| C=C(C)C(=O)CCNO | 43.3 ± 0.6 | 3.5 ± 0.6 |  |
| CC1(C)OC12CCNO2 | 65.8 ± 0.6 | 10.4 ± 0.6 |  |